Computed activation energies (electronic energies, gas phase; from a machine-learned potential)

reaction, barrier (kcal/mol)
BCC(SC)C(C)(C)C -> BCC(C)(C)C(C)SC | 45.6 ± 0.6
BCC(SC)C(C)(C)C -> BC(C)(C)C.C=CSC | 51.0 ± 0.6
BCC(SC)C(C)(C)C -> [BH2-]=CC([SH+]C)C(C)(C)C | 52.1 ± 0.6
BCC(SC)C(C)(C)C -> BC(CSC)C(C)(C)C | 65.0 ± 2.1